Addition: 15 computed examples (gas phase, no zero-point energy; relative to separate molecules; closed-shell steps only; machine-learned potential)

(reaction energy, barrier; kcal/mol)
C=C=CF.CNC>>C=[C-]C(F)[NH+](C)C  23 ± 1  27 ± 1
C=C=C[SiH3].C=COC>>COC(C)CC#C[SiH3]  -29 ± 1  34 ± 1
C1=CCC=C1.C=C=CC>>C=CC(=C)C1C=CCC1  -32 ± 1  34 ± 1
C=C=CC#CC.C=CC(=C)C>>C#C[C@H](C#CC)[C@@H](C)C(=C)C  -17 ± 1  38 ± 1
C=C=Cc1cccs1.CC(=O)O>>C=C/C=C1/SC=CC1CC(=O)O  -17 ± 1  45 ± 2
C=C=CC.CO>>C/C=C(/C)OC  -31 ± 1  48 ± 1
C=C=CP(C)C.c1ccoc1>>C#C[C@H]([C@@H]1C=COC1)P(C)C  -3 ± 1  48 ± 1
C=C=CBr.F>>C/C(F)=C\Br  -28 ± 1  48 ± 1
C=C=CB(O)O.c1c[nH]cn1>>C/C(=C\B(O)O)C1C=NC=N1  -17 ± 1  49 ± 1
C=C=CCC=C.CCO>>C=C=CCC(C)OCC  -20 ± 1  50 ± 1
C#CC=C=C.c1cc[nH]c1>>C=CC=C=Cc1cc[nH]c1  -42 ± 1  51 ± 1
C=C=CC(F)(F)F.c1ccncc1>>FC(F)(F)C#CCC1C=NC=CC1  13 ± 1  55 ± 1
BO.C=C=CC#CC>>BOC/C=C/C#CC  -26 ± 1  57 ± 1
C=C=CN.O>>C=[C-]C([NH3+])O  38 ± 1  57 ± 1
C=C=Cc1cccs1.O>>C=C=C[C@H]1SC=C[C@@H]1O  10 ± 1  69 ± 1